Calculated reactions (gas phase, no zero-point energy; reactants and products apart; closed-shell steps only; machine-learned potential)

reactant: C(=[CH2:3])[OH:4].Clc1ccc(C2CC[CH:1]=[CH:2]2)cc1
product: Clc1ccc([C@H]2CC[C@H:1]([CH2:3]C=[O:4])[CH2:2]2)cc1
bonds: broken O4–H5; formed C1–C3, C2–H5
barrier: 27.2 ± 1.1 kcal/mol
reaction energy: -29.4 ± 1.1 kcal/mol

reactant: C=C[OH:3].Clc1ccc(C2CC[CH:1]=[CH:2]2)cc1
product: C=C[O:3][C@@H:1]1CC[C@H](c2ccc(Cl)cc2)[CH2:2]1
bonds: broken O3–H4; formed C1–O3, C2–H4
barrier: 48.9 ± 1.1 kcal/mol
reaction energy: -15.9 ± 1.1 kcal/mol

---

reactant: CC[C@:1]1(OC)N[C@H:2]1C
product: CC/[C:1](=[NH+]/[CH-:2]C)OC
bonds: broken C1–C2
barrier: 50.4 ± 0.6 kcal/mol
reaction energy: 28.0 ± 0.6 kcal/mol

reactant: CC[C@@:1]1([O:2]C)[C@H](C)[NH:3]1
product: CC[C:1]1=[N:3]C1C.C[OH:2]
bonds: broken C1–O2, N3–H4; formed O2–H4
barrier: 63.4 ± 0.6 kcal/mol
reaction energy: 22.5 ± 0.6 kcal/mol

reactant: CC[C@]1(OC)[NH:1][C@H:2]1[CH3:3]
product: CCC(OC)([NH2:1])[CH:2]=[CH2:3]
bonds: broken N1–C2, C3–H4; formed N1–H4
barrier: 66.5 ± 0.6 kcal/mol
reaction energy: -8.2 ± 0.6 kcal/mol

reactant: CC[C@:1]1(OC)[NH:2][C@H:3]1C
product: CC/[C:1](OC)=[C:3](/C)[NH2:2]
bonds: broken C1–N2, C3–H4; formed N2–H4
barrier: 67.4 ± 0.6 kcal/mol
reaction energy: -9.9 ± 0.6 kcal/mol

reactant: CC[C@@:1]1(O[CH3:2])[C@H](C)[NH:3]1
product: CC/[C:1](=[O+]\[CH2-:2])C(C)[NH2:3]
bonds: broken C1–N3, C2–H4; formed N3–H4
barrier: 71.1 ± 0.6 kcal/mol
reaction energy: 38.0 ± 0.6 kcal/mol

reactant: C[C@@H]1N[C@:2]1([CH2:1]C)[O:3]C
product: CC1N/[C:2]1=[CH:1]/C.C[OH:3]
bonds: broken C1–H4, C2–O3; formed O3–H4
barrier: 76.4 ± 0.6 kcal/mol
reaction energy: 28.5 ± 0.6 kcal/mol

---

reactant: O=C(O)CC1CC[CH:1]=[CH:2]1.[O+](=[O:3])[O-:4]
product: O=C(O)C[C@H]1CC[C@H:1]2[C@@H:2]1[O:4]O[O:3]2
bonds: formed C1–O3, C2–O4
barrier: 2.1 ± 0.5 kcal/mol
reaction energy: -59.5 ± 0.5 kcal/mol

reactant: O=C(O)CC1C=[CH:1]CC1.[O+](=[O:2])[O-:3]
product: O=C(O)CC1C=[C:1]([O:2]O[OH:3])CC1
bonds: broken C1–H4; formed C1–O2, H4–O3
barrier: 33.4 ± 2.2 kcal/mol
reaction energy: -46.8 ± 1.0 kcal/mol

reactant: O=C(O)CC1CCC=[CH:1]1.[O+](=[O:2])[O-:3]
product: O=C(O)CC1CCC=[C:1]1[O:2]O[OH:3]
bonds: broken C1–H4; formed C1–O2, H4–O3
barrier: 34.4 ± 2.2 kcal/mol
reaction energy: -47.0 ± 1.0 kcal/mol

---

reactant: C1=CC(C[CH:1]=[CH2:2])CC1.c1c[cH:4]o[cH:3]1
product: C1=C[C@@H](C[C@H:1]2[CH2:2][C@@H:3]3C=C[C@H:4]2O3)CC1
bonds: formed C1–C4, C2–C3
barrier: 27.1 ± 0.5 kcal/mol
reaction energy: -12.6 ± 0.5 kcal/mol

---

reactant: NCC1CC[CH:1]=[CH:2]1.c1cc[cH:4]c([OH:3])c1
product: NC[C@@H]1CC[CH2:1][C@H:2]1[C@@H:4]1C=CC=CC1=[O:3]
bonds: broken O3–H5; formed C1–H5, C2–C4
barrier: 35.0 ± 1.0 kcal/mol
reaction energy: -4.0 ± 1.0 kcal/mol

---

reactant: C[N:1]1[O:2][C:3]1=[C:4]=N
product: C[N:1]=[C:3]=[O:2].[NH+]#[C-:4]
bonds: broken N1–O2, C3–C4
barrier: 10.1 ± 2.0 kcal/mol
reaction energy: -77.6 ± 0.4 kcal/mol

---

reactant: COC(=O)C1C[CH2:2]C=[CH:1]1.O[CH:4]=[O:3]
product: COC(=O)[C@H]1C[CH:2]=C[C@@H:1]1[CH:4](O)[OH:3]
bonds: broken C2–H5; formed C1–C4, H5–O3
barrier: 41.1 ± 0.5 kcal/mol
reaction energy: -4.8 ± 0.5 kcal/mol

reactant: COC(=O)[CH:2]1C=[CH:1]CC1.O[CH:4]=[O:3]
product: COC(=O)[C:2]1=C[CH:1]([CH:4](O)[OH:3])CC1
bonds: broken C2–H5; formed C1–C4, H5–O3
barrier: 42.0 ± 0.5 kcal/mol
reaction energy: -4.8 ± 0.5 kcal/mol

reactant: COC(=O)[CH:2]1C=[CH:1]CC1.O[CH:4]=[O:3]
product: COC(=O)[C:2]1=C[CH:1]([O:3][CH2:4]O)CC1
bonds: broken C2–H5; formed C1–O3, H5–C4
barrier: 54.1 ± 0.5 kcal/mol
reaction energy: 7.9 ± 0.5 kcal/mol

reactant: COC(=O)C1CC[CH:1]=[CH:2]1.O=[CH:3]O
product: COC(=O)[C@H]1CC[C@H:1]([C:3](=O)O)[CH2:2]1
bonds: broken C3–H4; formed C1–C3, C2–H4
barrier: 73.5 ± 0.5 kcal/mol
reaction energy: -28.5 ± 0.5 kcal/mol

---

reactant: C=N[C:1](N)([CH2:2]C(N)=[CH2:3])[NH:4]N
product: C=N/[C:1](N)=[N:4]/N.NC(=[CH2:2])[CH3:3]
bonds: broken C1–C2, N4–H5; formed C3–H5
barrier: 46.3 ± 0.7 kcal/mol
reaction energy: 3.9 ± 0.7 kcal/mol

reactant: C=N[C:1](CC(=C)N)([NH2:2])[NH:3]N
product: C=N[C:1](CC(=C)N)=[NH:2].N[NH2:3]
bonds: broken C1–N3, N2–H4; formed N3–H4
barrier: 53.5 ± 0.7 kcal/mol
reaction energy: 15.8 ± 0.7 kcal/mol

reactant: C=C(N)C[C:2](N)([N:1]=C)[NH:3]N
product: C=C(N)C/[C:2](N)=[N:3]\N.C=[NH:1]
bonds: broken N1–C2, N3–H4; formed N1–H4
barrier: 58.6 ± 0.7 kcal/mol
reaction energy: 6.6 ± 0.7 kcal/mol

reactant: C=NC(N)(C[C:1](N)=[CH2:2])N[NH2:3]
product: C=N[C@]1(N)C[C@:1](N)([CH3:2])[NH:3]N1
bonds: broken N3–H4; formed C1–N3, C2–H4
barrier: 60.2 ± 0.8 kcal/mol
reaction energy: -15.8 ± 0.7 kcal/mol

reactant: C=NC(N)(CC(=[CH2:1])[NH2:2])NN
product: C=NC(N)(CC([CH3:1])=[NH:2])NN
bonds: broken N2–H3; formed C1–H3
barrier: 68.7 ± 0.7 kcal/mol
reaction energy: -3.9 ± 0.7 kcal/mol

reactant: C=C(N)CC(N)(N[NH2:3])[N:2]=[CH2:1]
product: C=C(N)CC1(N)N[NH:3][CH2:1][NH:2]1
bonds: broken N3–H4; formed C1–N3, N2–H4
barrier: 78.7 ± 0.8 kcal/mol
reaction energy: -15.2 ± 0.7 kcal/mol

---

reactant: C#CC1CC[CH:1]=[CH:2]1.C(=[CH2:3])[OH:4]
product: C#C[C@@H]1CC[CH2:1][C@H:2]1[CH2:3]C=[O:4]
bonds: broken O4–H5; formed C1–H5, C2–C3
barrier: 27.6 ± 0.4 kcal/mol
reaction energy: -31.8 ± 0.4 kcal/mol

reactant: C#CC1C[CH2:2]C=[CH:1]1.O[CH:4]=[CH2:3]
product: C#C[C@@H]1C[CH:2]=C[C@H:1]1[CH2:3][CH2:4]O
bonds: broken C2–H5; formed C1–C3, H5–C4
barrier: 42.0 ± 0.4 kcal/mol
reaction energy: -21.4 ± 0.4 kcal/mol

reactant: C#CC1CC[CH:1]=[CH:2]1.C=C[OH:3]
product: C#C[C@@H]1CC[CH2:1][C@H:2]1[O:3]C=C
bonds: broken O3–H4; formed C1–H4, C2–O3
barrier: 50.1 ± 0.4 kcal/mol
reaction energy: -15.2 ± 0.4 kcal/mol

---

reactant: C[C@@H]1CC(=[S:1])[O:2][C@@H:3]1[CH3:4]
product: CC(CC([SH:1])=[O:2])[CH:3]=[CH2:4]
bonds: broken O2–C3, C4–H5; formed S1–H5
barrier: 56.8 ± 0.7 kcal/mol
reaction energy: 9.7 ± 0.6 kcal/mol

reactant: C[C@@H]1CC(=S)[O:1][C@@H:2]1[CH3:3]
product: CC(CC(=S)[OH:1])[CH:2]=[CH2:3]
bonds: broken O1–C2, C3–H4; formed O1–H4
barrier: 67.4 ± 0.6 kcal/mol
reaction energy: 11.8 ± 0.6 kcal/mol

reactant: C[C@H]1OC(=[S:4])[CH2:3][C@H:2]1[CH3:1]
product: CC(OC(=[CH2:3])[SH:4])[CH:2]=[CH2:1]
bonds: broken C1–H5, C2–C3; formed S4–H5
barrier: 72.2 ± 0.6 kcal/mol
reaction energy: 36.1 ± 0.6 kcal/mol

reactant: C[C@@H:1]1CC(=S)[O:2][C@@H:3]1C
product: C/[C:1](CC(=S)[OH:2])=[CH:3]/C
bonds: broken C1–H4, O2–C3; formed O2–H4
barrier: 75.3 ± 0.6 kcal/mol
reaction energy: 9.4 ± 0.6 kcal/mol

reactant: C[C@@H]1C[C:1](=S)[O:2][C@@H:3]1C
product: CC(C[CH:1]=S)[C:3](C)=[O:2]
bonds: broken C1–O2, C3–H4; formed C1–H4
barrier: 77.1 ± 0.6 kcal/mol
reaction energy: 10.9 ± 0.6 kcal/mol

reactant: C[C@@H]1[C@H](C)[CH2:1][C:2](=S)[O:3]1
product: C[C@H]([C@H](C)[CH:1]=[C:2]=S)[OH:3]
bonds: broken C1–H4, C2–O3; formed O3–H4
barrier: 83.7 ± 0.6 kcal/mol
reaction energy: 27.7 ± 0.6 kcal/mol

---

reactant: C[C:1](OC1C=CCC1)=[O:2].C[NH:3]C
product: C[C@:1](O[C@@H]1C=CCC1)([OH:2])[N:3](C)C
bonds: broken N3–H4; formed C1–N3, O2–H4
barrier: 35.1 ± 0.8 kcal/mol
reaction energy: 1.7 ± 0.8 kcal/mol

---

reactant: CC/C(N)=C/[CH2:1][CH2:2][Br:3]
product: CC/C(N)=C/[CH:1]=[CH2:2].[BrH:3]
bonds: broken C1–H4, C2–Br3; formed Br3–H4
barrier: 57.5 ± 0.6 kcal/mol
reaction energy: 17.6 ± 0.6 kcal/mol

reactant: CC/C(=C/[CH2:2][CH2:3]Br)[NH2:1]
product: Br[CH3:3].CCC(C=[CH2:2])=[NH:1]
bonds: broken N1–H4, C2–C3; formed C3–H4
barrier: 66.8 ± 0.6 kcal/mol
reaction energy: 21.3 ± 0.6 kcal/mol

reactant: CC/C(=C/[CH2:2]CBr)[NH2:1]
product: CCC(/C=[CH:2]\CBr)=[NH:1].[H:3][H:4]
bonds: broken N1–H3, C2–H4; formed H3–H4
barrier: 67.5 ± 0.6 kcal/mol
reaction energy: 34.2 ± 0.6 kcal/mol

reactant: CC/C([NH2:1])=[CH:2]/CCBr
product: CCC(=[NH:1])[CH2:2]CCBr
bonds: broken N1–H3; formed C2–H3
barrier: 67.9 ± 0.6 kcal/mol
reaction energy: -3.2 ± 0.6 kcal/mol

reactant: C[CH2:1]/C(=C/CCBr)[NH2:2]
product: C/[CH:1]=C(/[CH-]CCBr)[NH3+:2]
bonds: broken C1–H3; formed N2–H3
barrier: 80.8 ± 0.6 kcal/mol
reaction energy: 65.5 ± 0.6 kcal/mol